Isomers by computed energy, kcal/mol (electronic energies, gas phase; best shapes found; from a machine-learned potential)

isomer,energy
FC1=C2CC2=CCC1,0.0
C=CC1=C(C(=C)F)C1,0.2 ± 0.8
C=CC1=CC/1=C(\C)F,8.4 ± 0.8
C=C(F)C1=CC/1=C\C,8.7 ± 0.8

isomer,energy
N=C(Cl)C#CC(=O)F,0.0
N=C(Cl)C(F)=C=C=O,7.2 ± 0.6
O=C(F)/C=C1N=C/1Cl,9.4 ± 0.6
N=C(Cl)C1=C(F)C1=O,24.4 ± 0.6
[NH+]#CC(Cl)=C=C([O-])F,35.6 ± 0.6

isomer,energy
CC(=O)N(C)C(=N)NO,0.0
C=C([O-])N(C)/C(N)=[NH+]/O,26.6 ± 0.6
CC(=O)[NH+](C)C(=N)[N-]O,34.0 ± 0.6

isomer,energy
C[C@]12OC[SiH2][C@H]1[SiH2]O[C@@H]2O,0.0
C[C@]1(C=O)OC[SiH2][C@H]1[SiH2]O,2.4 ± 0.7
C[C@]1(C(=O)O)OC[SiH2][C@H]1[SiH3],23.2 ± 0.7
C=C(C(=O)O)C([SiH3])[SiH2]CO,28.9 ± 0.7
C/C(C(=O)O)=C(\[SiH3])[SiH2]CO,31.0 ± 0.7

isomer,energy
CNCc1ccco1,0.0
CN/C=C1/C=CCO1,11.2 ± 0.6
C1=CC2(CNC2)OC1,24.1 ± 0.6

isomer,energy
Nc1ccc(CN=C=O)cc1,0.0
NC1=C[C@H]2C(=O)N=C[C@H]2C=C1,25.6 ± 0.8
N=C1C=CC(CN=C=O)=CC1,27.3 ± 0.8
C=C1C=CC(N)=CC1OC#N,50.8 ± 0.8

isomer,energy
CC1=C(C)C(N)C(C)=C1O,0.0
C=C[C@@]1(C)[C@H](O)[C@@]1(C)C=N,32.9 ± 0.7
C=C1[C@H](N)[C@]2(C)[C@@H](O)[C@]12C,38.3 ± 0.7
CC1=C(O)C1(C)/C(C)=C/N,53.2 ± 0.7

isomer,energy
OC12CCCC1=COC2=S,0.0
C=CC1(O)C(=C)COC1=S,12.8 ± 0.7
C=CCOC(=S)C(=O)C=C,21.7 ± 0.7
C=C[C@]12O[C@@]1(S)OCC2=C,33.0 ± 0.7
C=CC1(C(=C)CO)OC1=S,41.1 ± 0.7
C=CC(=O)C(=C)CO[C]S,59.4 ± 0.7

isomer,energy
CC[Si](C)(C)N=C=O,0.0
C[Si]1(C)CNC(=O)C1,23.2 ± 0.6
C[Si](C)(C)CN=C=O,32.9 ± 0.6
C[Si]1(C)CN=C(O)C1,34.9 ± 0.6
C[Si](C)(C)N1CC1=O,45.9 ± 0.6
C[Si](C)(C)OC1=NC1,47.8 ± 0.6
C[Si](C)(C)/C=N/C=O,50.9 ± 0.6
C[Si](C)(C)C1N=C1O,74.2 ± 0.6

isomer,energy
CC1CN=CC=C1C=S,0.0
CC1CNC=CC1=C=S,2.1 ± 0.7
C=N/C=C\C(=C=S)CC,23.2 ± 0.7
C/C=C\NCC=C=C=S,40.1 ± 0.7
C[C@H]1CN=C[C@@H]2C(S)=C21,42.0 ± 0.7
C[C@H]1CN[C@@H]2C=C1C2=S,62.1 ± 0.7
CC1=C([C-]=S)C=C[NH2+]C1,70.3 ± 2.1